Lowest calculated barriers found (gas phase, no zero-point energy; reactants and products apart)

reaction, barrier, reaction energy (kcal/mol)
C=CC#C/C=C\O>>CC=C=C=CC=O  45.8 ± 0.4  3.2 ± 0.3
NC1(O)OCNC=C1Cl>>C=O.N=C/C(Cl)=C(/N)O  31.1 ± 0.7  26.2 ± 0.7
NC1(O)OCNC=C1Cl>>NC(=O)/C(Cl)=C\NCO  34.7 ± 0.7  -15.6 ± 0.7
NC1(O)OCNC=C1Cl>>N.O=C1OCNC=C1Cl  38.9 ± 0.6  1.5 ± 0.7
NC1(O)OCNC=C1Cl>>N=C1OCNC=C1Cl.O  49.3 ± 0.6  11.1 ± 0.6
NC1(O)OCNC=C1Cl>>N=C(O)/C(Cl)=C\NCO  50.4 ± 0.6  2.9 ± 0.6
NC1(O)OCNC=C1Cl>>NC1=C(Cl)C(O)NCO1  56.2 ± 0.6  -0.1 ± 0.6
NC1(O)OCNC=C1Cl>>C=N/C=C(/Cl)C(N)(O)O  56.6 ± 0.6  11.1 ± 0.6
CCC(Cl)(CC)CS>>CCC(S)(CC)CCl  43.8 ± 0.6  1.6 ± 0.6
CCC(Cl)(CC)CS>>C/C=C(\CC)CS.Cl  48.3 ± 0.6  17.2 ± 0.6
CCC(Cl)(CC)CS>>CCC(=CS)CC.Cl  49.2 ± 0.6  16.1 ± 0.6
CCC(Cl)(CC)CS>>C=S.CCC(Cl)CC  81.7 ± 0.6  25.2 ± 0.6
CCC(Cl)(CC)CS>>CCCC(S)(Cl)CC  92.8 ± 0.6  -0.2 ± 0.6
CCC(Cl)(CC)CS>>C=C(CC)CS.CCl  98.5 ± 0.6  24.1 ± 0.6
C[C@H]1NC[C@@H]1S.N=C1N[C@H]2C[C@@H]12>>C[C@H]1NC[C@@H]1SC(=N)[C@@H]1C[C@@H]1N  33.4 ± 0.9  -29.8 ± 0.8
[BH3-][O+]1CC1S(C)=O>>BOC(C)S(C)=O  38.8 ± 0.5  -66.8 ± 0.5
[BH3-][O+]1CC1S(C)=O>>BOCCS(C)=O  39.4 ± 0.5  -64.7 ± 0.5
[BH3-][O+]1CC1S(C)=O>>BO.C=CS(C)=O  46.9 ± 0.5  -50.7 ± 0.5
[BH3-][O+]1CC1S(C)=O>>[BH3-][O+]1C[C-]1[S+](C)O  47.1 ± 0.6  31.2 ± 0.6
[BH3-][O+]1CC1S(C)=O>>[BH3-][O+]1CC1[S+]([CH2-])O  52.3 ± 0.5  28.6 ± 0.5
C=N/C(C)=C(/C#N)N=O>>C=NC1(C)ON=C1C#N  26.9 ± 0.6  -0.7 ± 0.6
C=N/C(C)=C(/C#N)N=O>>C=N[C]C.N#C[C]N=O  56.2 ± 0.7  54.5 ± 0.6